Calculated reactions, lowest barriers found (electronic energies, gas phase; relative to separate molecules; products apart, ions in contact; closed-shell steps only; machine-learned potential)

Reactions of NC/C=C(\O)C(CN)CO
1. NCCC(=O)C(CN)CO; Ea = 43.2 ± 0.7 kcal/mol, ΔE -10.2 ± 0.7 kcal/mol
2. C=N.NCC/C(O)=C/CO; Ea = 52.1 ± 0.7 kcal/mol, ΔE 25.0 ± 0.7 kcal/mol
3. NCC[C@]1(O)NC[C@H]1CO; Ea = 64.4 ± 0.7 kcal/mol, ΔE 5.7 ± 0.7 kcal/mol
4. C=C(CO)/C(O)=C/CN.N; Ea = 65.9 ± 0.7 kcal/mol, ΔE 18.0 ± 0.7 kcal/mol
5. C=C(CN)/C(O)=C/CN.O; Ea = 73.1 ± 0.7 kcal/mol, ΔE 11.6 ± 0.7 kcal/mol
6. NC[C@H]1CO[C@@H](CN)[C@@H]1O; Ea = 84.6 ± 0.7 kcal/mol, ΔE -3.8 ± 0.7 kcal/mol
7. C=O.NC/C=C(\O)CCN; Ea = 93.2 ± 0.7 kcal/mol, ΔE 20.5 ± 0.7 kcal/mol
8. NCC=C=O.NCCCO; Ea = 94.6 ± 0.7 kcal/mol, ΔE 21.4 ± 0.7 kcal/mol

Reactions of C=C(C)C1=CC(F)OCN1C
1. C=C(C)C(/C=C/F)=N\C.C=O; Ea = 44.6 ± 0.8 kcal/mol, ΔE 33.0 ± 0.8 kcal/mol
2. CC(C)=C1C=C(F)OCN1C; Ea = 77.9 ± 0.8 kcal/mol, ΔE -4.1 ± 0.8 kcal/mol

Reactions of C=C(C)[C@H]1O[C@@H]1S
1. C=C(C)C(O)C=S; Ea = 36.7 ± 0.5 kcal/mol, ΔE -13.5 ± 0.5 kcal/mol
2. CC(C)=COC=S; Ea = 54.8 ± 0.5 kcal/mol, ΔE -17.3 ± 0.5 kcal/mol

Reactions of C/C(N)=C(/CN)C(C)O
1. C=C(N)/C(=C\C)CN.O; Ea = 67.4 ± 0.8 kcal/mol, ΔE 13.5 ± 0.6 kcal/mol
2. C.C=C(N)/C(=C\O)CN; Ea = 86.8 ± 0.6 kcal/mol, ΔE 21.8 ± 0.6 kcal/mol

Reactions of C#CC12CN1S2.ClC12CB1O2
1. C#CC1=[N+](S[B-]23CC2(Cl)O3)C1; Ea = -0.8 ± 0.8 kcal/mol, ΔE -44.1 ± 2.1 kcal/mol

Reactions of CCCC(C)CN=C=O
1. C=C(C)CCC.N#CO; Ea = 61.3 ± 0.6 kcal/mol, ΔE 40.5 ± 0.6 kcal/mol
2. C=CCCC.C=NC=O; Ea = 73.8 ± 0.6 kcal/mol, ΔE 46.5 ± 0.6 kcal/mol
3. CC[C@H]1C(O)=NC[C@H]1C; Ea = 80.5 ± 0.6 kcal/mol, ΔE 0.0 ± 0.6 kcal/mol
4. CCCC(CC)N=C=O; Ea = 85.5 ± 0.7 kcal/mol, ΔE -1.4 ± 0.6 kcal/mol
5. CC[C@H]1C(=O)NC[C@H]1C; Ea = 88.0 ± 0.7 kcal/mol, ΔE -11.9 ± 0.6 kcal/mol
6. C[C@H]1CNC(=O)[C@@H](C)C1; Ea = 89.4 ± 0.7 kcal/mol, ΔE -14.6 ± 0.6 kcal/mol
7. CCCC1CNC(=O)C1; Ea = 90.0 ± 0.6 kcal/mol, ΔE -11.5 ± 0.6 kcal/mol
8. CC1CCCC(=O)NC1; Ea = 95.9 ± 0.6 kcal/mol, ΔE -11.5 ± 0.6 kcal/mol

Reactions of COCOC[S+](C)OC(C)(C)C
1. C=[S+]COCOC.CC(C)(C)O; Ea = 66.5 ± 0.8 kcal/mol, ΔE 16.0 ± 0.9 kcal/mol
2. COCOC[S+](C)C(C)(C)OC; Ea = 71.7 ± 0.8 kcal/mol, ΔE 1.8 ± 0.8 kcal/mol
3. C=O.COC[S+](C)OC(C)(C)C; Ea = 95.9 ± 0.8 kcal/mol, ΔE 11.1 ± 0.9 kcal/mol

Reactions of CNC1C=C(O)ON1
1. CN[C@H]1N[C@H]1C(=O)O; Ea = 30.8 ± 2.1 kcal/mol, ΔE -39.8 ± 0.6 kcal/mol
2. C=N.OC1C=CNO1; Ea = 61.5 ± 0.6 kcal/mol, ΔE 20.3 ± 0.6 kcal/mol